Computed reactions and their energies (gas phase, electronic energies; relative to the pair in contact; products in contact)

**NCCC(=O)Cl.[N-]=[N+]=[N-]**

| product | reaction energy (kJ/mol) | kind |
|---|---|---|
| [Cl-].[N-]=[N+]=NC(=O)CCN | -75 ± 3 | substitution at carbon |
| NC/C=C(\[O-])Cl.[N-]=[N+]=N | 33 ± 3 | hydrogen transfer between molecules |

**CC(=O)Cl.[N-]=[N+]=[N-]**

| product | reaction energy (kJ/mol) | kind |
|---|---|---|
| CC(=O)N=[N+]=[N-].[Cl-] | -71 ± 2 | substitution at carbon |
| C=C([O-])Cl.[N-]=[N+]=N | 34 ± 2 | hydrogen transfer between molecules |
| CN=[N+]=[N-].[C-]#[O+].[Cl-] | 3 ± 2 | loss of chloride |

**O=C(Cl)COc1ccccc1.[N-]=[N+]=[N-]**

| product | reaction energy (kJ/mol) | kind |
|---|---|---|
| [Cl-].[N-]=[N+]=NC(=O)COc1ccccc1 | -65 ± 4 | substitution at carbon |
| O=C(Cl)C[O-].[N-]=[N+]=Nc1ccccc1 | 79 ± 4 | substitution at carbon |
| O=C(Cl)CO[C@@]12C=CC=C[C@@H]1[N-]N=N2 | 107 ± 4 | [3+2] cycloaddition |
| O=C(Cl)COC1=CC=C[C@@H]2N=N[N-][C@H]12 | 136 ± 4 | [3+2] cycloaddition |
| O=C(Cl)COC1=C[C@@H]2[N-]N=N[C@@H]2C=C1 | 155 ± 4 | [3+2] cycloaddition |
| O=C(Cl)COC1=C[C@@H]2N=N[N-][C@@H]2C=C1 | 161 ± 4 | [3+2] cycloaddition |

**CC(=O)Cl.[BH4-]**

| product | reaction energy (kJ/mol) | kind |
|---|---|---|
| B.CC=O.[Cl-] | -12 ± 2 | loss of chloride |
| BO[C-](C)Cl.[H][H] | 116 ± 2 |  |

**Cc1ccc(CC(=O)Cl)cc1.[BH4-]**

| product | reaction energy (kJ/mol) | kind |
|---|---|---|
| B.Cc1ccc(CC=O)cc1.[Cl-] | -17 ± 4 | loss of chloride |
| [BH3-][C@]1(CC(=O)Cl)C=C[C@@H](C)C=C1 | 10 ± 4 | addition |
| CC1=C[C@@H]2[BH2-][C@]2(CC(=O)Cl)C=C1.[H][H] | 104 ± 4 |  |

**O=C(Cl)CCCl.[BH4-]**

| product | reaction energy (kJ/mol) | kind |
|---|---|---|
| B.O=CCCCl.[Cl-] | -11 ± 2 | loss of chloride |
| B.CCC(=O)Cl.[Cl-] | -60 ± 2 | loss of chloride |
| BO[C-](Cl)CCCl.[H][H] | 108 ± 2 |  |

**CN(C)CC(=O)Cl.[BH4-]**

| product | reaction energy (kJ/mol) | kind |
|---|---|---|
| B.CN(C)CC=O.[Cl-] | -5 ± 3 | loss of chloride |
| BN(C)CC(=O)Cl.[CH3-].[H][H] | 154 ± 2 | loss of hydrogen |

**N#CCCC(=O)Cl.[BH4-]**

| product | reaction energy (kJ/mol) | kind |
|---|---|---|
| B.N#CCCC=O.[Cl-] | 1 ± 2 | loss of chloride |
| BO[C-](Cl)CCC#N.[H][H] | 126 ± 2 |  |
| B/N=[C-]/CCC(=O)Cl.[H][H] | 128 ± 2 |  |